Lowest calculated barriers found (gas phase, no zero-point energy; products apart; closed-shell steps only)

# CC(NC1CCC1)C(=O)O
- C/C=N/C1CCC1.O.[C-]#[O+]: Ea = 68.5 ± 0.7 kcal/mol   ΔE 29.6 ± 0.7 kcal/mol
- CCNC1CCC1.O=C=O: Ea = 74.9 ± 0.7 kcal/mol   ΔE -3.6 ± 0.7 kcal/mol
- CC(NC1CCC1)=C(O)O: Ea = 79.6 ± 0.7 kcal/mol   ΔE 20.8 ± 0.7 kcal/mol
- CC(=C=O)NC1CCC1.O: Ea = 83.1 ± 0.7 kcal/mol   ΔE 41.4 ± 0.7 kcal/mol
- CCC/C=N/C(C)C(=O)O: Ea = 89.7 ± 0.7 kcal/mol   ΔE -10.6 ± 0.7 kcal/mol

* * *

# NC(CCl)C(=O)O
- NCC(Cl)C(=O)O: Ea = 50.8 ± 0.5 kcal/mol   ΔE 2.9 ± 0.5 kcal/mol
- C=C(N)C(=O)O.Cl: Ea = 63.0 ± 0.5 kcal/mol   ΔE 11.7 ± 0.5 kcal/mol
- N.O=C(O)/C=C/Cl: Ea = 67.5 ± 0.5 kcal/mol   ΔE 16.2 ± 0.5 kcal/mol
- C=CN.O=C(O)Cl: Ea = 71.5 ± 0.5 kcal/mol   ΔE 24.4 ± 0.5 kcal/mol
- NC(CCl)=C(O)O: Ea = 74.1 ± 0.5 kcal/mol   ΔE 18.9 ± 0.5 kcal/mol
- N=CCCl.O.[C-]#[O+]: Ea = 75.7 ± 0.5 kcal/mol   ΔE 34.8 ± 0.5 kcal/mol
- NC(=C=O)CCl.O: Ea = 79.3 ± 0.5 kcal/mol   ΔE 42.5 ± 0.5 kcal/mol
- NCCCl.O=C=O: Ea = 80.8 ± 0.5 kcal/mol   ΔE -4.3 ± 0.5 kcal/mol

* * *

# C=CNC(C(=O)O)c1ccc(C#N)cc1
- C/C=[NH+]\C(=C(/[O-])O)c1ccc(C#N)cc1: Ea = 45.3 ± 1.1 kcal/mol   ΔE 10.2 ± 1.1 kcal/mol

* * *

# N#C[C@@H](N[C@@H]1CO1)C(=O)O
- N#CC(/N=C/CO)C(=O)O: Ea = 40.4 ± 0.7 kcal/mol   ΔE -15.5 ± 0.7 kcal/mol
- N#CC(NCC=O)C(=O)O: Ea = 46.3 ± 0.7 kcal/mol   ΔE -17.5 ± 0.7 kcal/mol
- N#C[C@@H](N[C@@H]1[CH-][OH+]1)C(=O)O: Ea = 72.2 ± 0.7 kcal/mol   ΔE 54.6 ± 0.7 kcal/mol
- N#C/C=N/C1CO1.O.[C-]#[O+]: Ea = 73.6 ± 0.7 kcal/mol   ΔE 28.9 ± 0.7 kcal/mol
- N#CCNC1CO1.O=C=O: Ea = 76.5 ± 0.7 kcal/mol   ΔE -9.9 ± 0.7 kcal/mol